Calculated relative energies of isomers, kcal/mol (gas phase, electronic energies; best shapes found; from a machine-learned potential, ±0.6 kcal/mol)

CC(C)C(C)(C=O)CCO < CC(C=O)C(C)(C)CCO ≈ C[C@H]1COC[C@]1(C)CCO < C=C(C)C(C)(CO)CCO < CCCOC/C(C)=C/CO
0, 1, 1, 11, 18

---

N#CCC1C=CC=NC1 < N#CCN1C=CC=CC1 < C=C/C=C\C=N\CC#N < N#C[CH-][N+]1=CC=CCC1 < N#CCN1[C@H]2C=CC[C@H]21 < N#CC[N+]1=CCC=C[CH-]1 < C1=C[C@H]2C3=N[C@@H]1CN2C3
0, 8, 20, 22, 23, 32, 61

---

FC1=NC=CCCC1 < FC1=NCCCC=C1 < FC1=N[C@H]2C[C@H]2CC1 < FC1=CCCCC=N1 < C=C/C=C(/F)NC=C < C=C/C=N\C(F)C=C < FC1=N[C@H]2CCC[C@H]12
0, 1, 6, 7, 24, 28, 45

---

CCN(C)C(O)(Cl)OC < CC[N+](C)(C)C([O-])(O)Cl < CC[NH+](C)C([O-])(Cl)OC
0, 1, 7

---

CCC(=N)C=C=C(C)Cl < C/C=C(\N)C#CC(C)Cl < CCC(N)=C=C=C(C)Cl < CC(Cl)C#CC1(N)CC1 < C/C=C(\[NH3+])[C-]=C=C(C)Cl
0, 5, 10, 16, 66

---

C=C(N)P(C)N(C)C(=O)CF < CN1P(C)C(=N)CC1(O)CF < CNP(C)C(=N)CC(=O)CF ≈ CPN(C)C(O)(CF)CC#N
0, 2, 7, 7

---

CP(C)N1C=CC=CC1 < CP(C)C1C=CC=NC1 < C=C/C=C\C=N\P(C)C < CP(C)N1[C@H]2C=CC[C@H]21 < CP(C)[N+]1=CCC=C[CH-]1
0, 5, 13, 17, 24

---

CSC(=S)[C@]1(C)CC(=S)[C@H]1F ≈ CSC(=S)[C@]1(C)C[C@@H](F)C1=S < CS[C@@H]1SSC2=C(F)C[C@]21C < CS/C(S)=C(\C)CC(F)=C=S
0, 0, 3, 20

---

CC1=C(C)C(C)OB(S)O1 < CC1=[O+][BH-](S)OC(C)=C1C < C=C1[OH+][BH-](S)OC(C)=C1C < C=C1O[BH-](S)[OH+]C(C)=C1C
0, 27, 55, 58

---

CCC(CC)C(=O)O < CCC(=O)C(O)CC < CCC(O)(C=O)CC < C/C=C(\CC)C(O)O < CCC1(C(O)O)CC1 < CCC1(CC)OC1O
0, 17, 22, 28, 33, 38